Isomers by computed energy, kcal/mol (gas phase, electronic energies; best shapes found; from a machine-learned potential)

CN=C=C=C(C)CN  0.0
C=C(C#CNC)CN  2.2 ± 0.6
C=C(CN)C1=CN1C  35.3 ± 0.6
C=[NH+][C-]=C=C(C)CN  37.9 ± 0.6

O=C(S)C(F)=C=S  0.0
O=C=C(F)C(=S)S  0.3 ± 0.5
OC(=S)C(F)=C=S  0.6 ± 0.5
O=C1SC1(F)C=S  3.0 ± 0.5
O=c1s[sH+][c-]c1F  28.9 ± 0.5

C=C=C[SiH2]CC#N  0.0
N#CC[SiH2]C1=CC1  19.8 ± 0.5
CC=C=[SiH]CC#N  20.2 ± 0.5
N=C=C[SiH2]C1=CC1  41.1 ± 0.5
N=C1C[SiH2]C12C=C2  44.5 ± 0.5
C=C=NC1CC1=[SiH2]  63.3 ± 0.5

FC12OCCSC1=NO2  0.0
O=NC1=C(F)OCCS1  6.9 ± 0.7
C=CO/C(F)=C(\S)N=O  19.9 ± 0.7
O=NC(=S)C1(F)CCO1  24.2 ± 2.1
C=COC(F)C(=S)N=O  27.7 ± 2.1
O[N-]C1=C(F)OCC=[S+]1  43.2 ± 2.1

CCC(C)(N)F  0.0
CC(C)(F)CN  7.2 ± 0.4
CC(C)(N)CF  10.1 ± 0.4

CC1=C=C/C(=N\[NH-])[NH+]=C1  0.0
C=N/C(=C\C#CC)N=N  5.5 ± 0.6
CC1=C=CC(N=N)=NC1  12.8 ± 0.6